Computed activation energies (electronic energies, gas phase; ±0.6 kcal/mol)

**CN(C)C(C)(S)NC(=O)O**
1. C[NH+](C)C(C)([S-])NC(=O)O; barrier 23.5 kcal/mol
2. CN(C)C(C)(S)N=C(O)O; barrier 53.7 kcal/mol

---

**C=NC(=O)C1=C(O)C1**
1. C=[NH+]C(=O)C1=C([O-])C1; barrier 14.5 kcal/mol
2. C=N/C(O)=C1\CC1=O; barrier 18.5 kcal/mol
3. CN1C(=O)C12CC2=O; barrier 48.3 kcal/mol
4. C=N/C(O)=C1C=C/1O; barrier 57.4 kcal/mol
5. C=NC(=O)C(C)=C=O; barrier 58.1 kcal/mol

---

**N[C@@]1(C=O)CCC[C@H]1O**
1. N/C(=C\O)CCCC=O; barrier 32.1 kcal/mol
2. N=C1[C@H](O)CCC[C@@H]1O; barrier 39.9 kcal/mol
3. C=O.NC1=C(O)CCC1; barrier 61.1 kcal/mol
4. C=CCC(O)/C(N)=C\O; barrier 66.2 kcal/mol
5. NC1(C=O)C=CCC1.O; barrier 70.4 kcal/mol